Calculated reactions, lowest barriers found (gas phase, electronic energies; relative to separate molecules)

Start: C=CO.S=C=NCc1ccccc1
1. C=CO/C(S)=N\Cc1ccccc1; energy change +2.6 ± 0.9 kcal/mol, activation energy 41.0 ± 0.9 kcal/mol  (addition)
2. O=CCC1C=CC=C(CN=C=S)C1; energy change +0.4 ± 0.9 kcal/mol, activation energy 44.9 ± 0.9 kcal/mol  (addition)
3. O=CC[C@@H]1C=CC=C[C@H]1CN=C=S; energy change +2.8 ± 0.9 kcal/mol, activation energy 46.2 ± 0.9 kcal/mol  (addition)
4. OCCC1C=CC=C/C1=C/N=C=S; energy change +2.6 ± 0.9 kcal/mol, activation energy 47.1 ± 0.9 kcal/mol  (addition)
5. C=CO[C@@H]1C=CC=C[C@H]1CN=C=S; energy change +19.0 ± 0.9 kcal/mol, activation energy 65.1 ± 0.9 kcal/mol  (addition)
6. C=COC1C=CC=C(CN=C=S)C1; energy change +18.2 ± 0.9 kcal/mol, activation energy 66.1 ± 1.0 kcal/mol  (addition)

Start: C=CO.OCCN=C=S
1. CC(O)C(=S)/N=C\CO; energy change -9.9 ± 0.6 kcal/mol, activation energy 38.8 ± 0.6 kcal/mol  (addition)
2. CC(O)C(=S)/N=C/CO; energy change -9.8 ± 0.6 kcal/mol, activation energy 39.2 ± 0.7 kcal/mol  (addition)
3. OC/C=N/C(=S)CCO; energy change -6.9 ± 0.6 kcal/mol, activation energy 42.2 ± 0.7 kcal/mol  (addition)
4. OCC/N=C1/SCC1O; energy change -6.9 ± 0.6 kcal/mol, activation energy 52.8 ± 0.7 kcal/mol  ([2+2] cycloaddition)
5. N#CSCC(O)CCO; energy change -18.4 ± 0.6 kcal/mol, activation energy 73.3 ± 2.1 kcal/mol

Start: C=CO.CC(=O)CN=C=S
1. CC(=O)CNC(=S)CC=O; energy change -28.0 ± 0.7 kcal/mol, activation energy 19.0 ± 0.7 kcal/mol  (addition)
2. C=C(CN=C=S)OCCO; energy change +0.2 ± 0.7 kcal/mol, activation energy 49.0 ± 0.7 kcal/mol  (addition)

Start: O.S=C=NCOc1ccccc1
1. OC(=S)NCOc1ccccc1; energy change -19.0 ± 0.8 kcal/mol, activation energy 42.7 ± 0.8 kcal/mol  (addition)
2. O[C@@H]1C=CC=C[C@H]1OCN=C=S; energy change +24.7 ± 0.9 kcal/mol, activation energy 78.8 ± 0.9 kcal/mol  (addition)

Start: O.OCCCN=C=S
1. OCCCNC(O)=S; energy change -19.4 ± 0.6 kcal/mol, activation energy 41.6 ± 0.6 kcal/mol  (addition)
2. OCCC/N=C(\O)S; energy change -1.7 ± 0.6 kcal/mol, activation energy 43.7 ± 0.6 kcal/mol  (addition)

Start: FC(F)(F)OCN=C=S.O
1. O/C(S)=N\COC(F)(F)F; energy change -4.0 ± 0.7 kcal/mol, activation energy 43.0 ± 0.7 kcal/mol  (addition)
2. OS/C=N/COC(F)(F)F; energy change +12.5 ± 0.7 kcal/mol, activation energy 79.6 ± 0.7 kcal/mol  (addition)

Start: COCCN=C=S.O
1. COCC/N=C(\O)S; energy change -3.9 ± 0.6 kcal/mol, activation energy 40.3 ± 0.6 kcal/mol  (addition)
2. COCCNC(O)=S; energy change -18.7 ± 0.6 kcal/mol, activation energy 43.3 ± 0.6 kcal/mol  (addition)
3. COCC/N=C/SO; energy change +15.5 ± 0.6 kcal/mol, activation energy 82.0 ± 0.6 kcal/mol  (addition)

Start: CC(=O)NCN=C=S.O
1. CC(=O)NCNC(O)=S; energy change -22.2 ± 0.6 kcal/mol, activation energy 38.9 ± 0.6 kcal/mol  (addition)
2. CC(O)(O)NCN=C=S; energy change +3.4 ± 0.6 kcal/mol, activation energy 40.2 ± 0.6 kcal/mol  (addition)

Start: CC(C)CN=C=S.O
1. CC(C)CNC(O)=S; energy change -16.2 ± 0.6 kcal/mol, activation energy 42.0 ± 0.6 kcal/mol  (addition)
2. CC(C)C/N=C(\O)S; energy change +2.1 ± 0.6 kcal/mol, activation energy 44.4 ± 0.6 kcal/mol  (addition)
3. CC(C)C/N=C/SO; energy change +16.7 ± 0.6 kcal/mol, activation energy 87.7 ± 0.6 kcal/mol  (addition)